[1,3] hydrogen shift, calculated (electronic energies, gas phase; closed-shell steps only; machine-learned potential)

barrier, reaction energy in kJ/mol
C#CCOC(=O)OCC(=O)OC>>C#CCOC(=O)O/C=C(/O)OC  316 ± 2  129 ± 2
CC(=O)C/N=C(\N)CCl>>C=C(O)C/N=C(\N)CCl  299 ± 3  47 ± 3
NC(N=O)NS>>NC(N=[SH+])N[O-]  143 ± 2  61 ± 2
C/C(Cl)=C(\C)Br>>C=C(Br)C(C)Cl  334 ± 2  6 ± 2
N/C(=C/P)CCCS>>NC(C=P)CCCS  290 ± 2  30 ± 2
C=C(O)C(C)C1(Cl)OCO1>>CC(=O)C(C)C1(Cl)OCO1  247 ± 3  -46 ± 3
NC(=O)COC(=O)OCCl>>N/C(O)=C\OC(=O)OCCl  290 ± 3  107 ± 3
C[Si](C)(C)COC(=O)OCC(N)=O>>C[Si](C)(C)COC(=O)O/C=C(\N)O  273 ± 4  109 ± 4
CS(=O)COC(=O)OCC1CC1>>C[S+](O)[CH-]OC(=O)OCC1CC1  206 ± 4  122 ± 4
C=C1NSCC1=O>>C=C1NSC=C1O  302 ± 2  22 ± 2
C#CCCOC(=O)OC[N+](=O)[O-]>>C#CCCOC(=O)O/C=[N+](\[O-])O  276 ± 4  76 ± 4
O=C1C=C(S)CCC1>>OC1=CCCC(S)=C1  291 ± 3  57 ± 2
C[Si](C)(C)COC(=O)OC[N+](=O)[O-]>>C[Si](C)(C)COC(=O)O/C=[N+](\[O-])O  281 ± 4  78 ± 4
C=C[C@H](C)N[C@@](S)(C#N)CC>>C=C[C@H](C)[NH2+][C@@]([S-])(C#N)CC  122 ± 3  67 ± 3
C/C=C\CCOC=C=CO>>C/C=C\CCO/C=C/C=O  183 ± 2  -117 ± 2
O=C(OCC(F)F)OC[N+](=O)[O-]>>O=C(O/C=[N+](\[O-])O)OCC(F)F  280 ± 4  76 ± 4
CCc1ncnn1OC>>C/C=C1/NC=NN1OC  350 ± 3  117 ± 3
C=CNC(=O)C(F)=C=O>>C/C=N/C(=O)C(F)=C=O  305 ± 3  10 ± 3
CCC(=O)/N=C/O>>CCC(=O)NC=O  142 ± 2  -54 ± 2
C[C@H]1CO[C@]1(N)S>>C[C@H]1CO[C@]1([NH3+])[S-]  140 ± 2  92 ± 2
C=C(C)C#CC/C=N/C>>C=C(C)C#C/C=C\NC  263 ± 3  -14 ± 3
S=C/C=C1/CCS1>>SC=C=C1CCS1  273 ± 2  99 ± 2
C[Si](C)(C)COC(=O)OCC(N)=O>>C[Si](C)(C)COC(=O)OCC(=N)O  203 ± 4  51 ± 4
CC(=O)NCOC(=O)OCS(C)=O>>[CH2-][S+](O)COC(=O)OCNC(C)=O  214 ± 4  119 ± 4
NC(=O)COC(=O)OCC=O>>NC(=O)COC(=O)O/C=C/O  298 ± 3  43 ± 3